Calculated reactions, lowest barriers found (electronic energies, gas phase; products apart)

C=C(F)/C(C)=N\O

| product | barrier (kJ/mol) | reaction energy (kJ/mol) |
|---|---|---|
| C/C(F)=C(/C)N=O | 142 ± 2 | 31 ± 2 |


C#C/C(F)=N\C=C

| product | barrier (kJ/mol) | reaction energy (kJ/mol) |
|---|---|---|
| FC1=C=CCC=N1 | 140 ± 2 | 57 ± 2 |
| FC1=C=CC2CN12 | 267 ± 9 | 187 ± 2 |
| C=CN=C=C=CF | 291 ± 2 | 48 ± 2 |


ClC1=COCNN=C1

| product | barrier (kJ/mol) | reaction energy (kJ/mol) |
|---|---|---|
| C=N/N=C\C(Cl)=C/O | 105 ± 3 | 20 ± 2 |
| ClC1=CN=NCOC1 | 222 ± 2 | 77 ± 2 |
| ClC1=COCN=[NH+][CH-]1 | 270 ± 2 | 77 ± 2 |


C#CN(OCC)/C(=C\C)CS

| product | barrier (kJ/mol) | reaction energy (kJ/mol) |
|---|---|---|
| C=C=N/C(=C\C)CS.CC=O | 96 ± 3 | -201 ± 3 |